Retro-[2+1] cycloaddition, calculated barrier and reaction energy (gas phase, electronic energies; products apart; ±2 kJ/mol)

(barrier, reaction energy; kJ/mol)
COC1(BN)OC1=N | COC(=O)BN.[C-]#[NH+] | 125 | -41
CCN1CC1=N | C=NCC.[C-]#[NH+] | 156 | 31
C[C@]12C(=O)[C@H]1C[C@@]2(N)F | CC1=CCC1(N)F.[C-]#[O+] | 165 | -50
COC1(Br)OC1=O | COC(=O)Br.[C-]#[O+] | 66 | -144